Easiest reactions found, calculated (gas phase, electronic energies; relative to separate molecules; machine-learned potential)

reactant: C1=C(N=C2CCC2)CC1
product: C=CC(=C)N=C1CCC1
reaction energy: -36 ± 3 kJ/mol
barrier: 160 ± 3 kJ/mol

reactant: C1=C(N=C2CCC2)CC1
product: C1=C(N2[C@H]3CC[C@H]32)CC1
reaction energy: 96 ± 3 kJ/mol
barrier: 302 ± 3 kJ/mol

* * *

reactant: CN1CSN1C.[NH-]/C=C\C=C1\C2O[S+]12
product: CN1S[C@H]([C@H](/C=C\N)[C-]2C3O[S+]23)N1C
reaction energy: -76 ± 4 kJ/mol
barrier: 130 ± 9 kJ/mol